Easiest reactions found, calculated (electronic energies, gas phase; products apart, ions in contact)

From C=C=C=C(Cl)NC

| product | barrier (kcal/mol) | reaction energy (kcal/mol) |
|---|---|---|
| C=C=C=C=NC.Cl | 36.2 ± 0.6 | 19.2 ± 0.5 |
| CC#C/C(Cl)=N/C | 44.4 ± 0.5 | -15.1 ± 0.5 |
| C=C=C/C(Cl)=N/C | 45.8 ± 0.5 | -16.8 ± 0.5 |


From OCC=C=[OH+]

| product | barrier (kcal/mol) | reaction energy (kcal/mol) |
|---|---|---|
| C=CC#[O+].O | 16.6 ± 0.2 | -33.5 ± 0.2 |
| O/C=C/C=[OH+] | 29.2 ± 0.2 | -48.6 ± 0.2 |
| OC#CC[OH2+] | 34.6 ± 0.2 | 8.5 ± 0.2 |
| [O+]#CCCO | 63.5 ± 0.2 | -39.8 ± 0.2 |